Calculated reactions (gas phase, electronic energies; closed-shell steps only)

# C[C@H](S)[C@H](F)CNS

| product | barrier (kcal/mol) |
|---|---|
| C/C(S)=C/CNS.F | 62.7 ± 0.6 |
| C/C=C(\F)CNS.S | 72.9 ± 0.6 |
| C[C@H](S)[C@H](F)C=N.S | 82.3 ± 0.6 |
| C[C@@H](CNS)[C@@H](F)S | 91.7 ± 2.1 |